Lowest calculated barriers found (gas phase, electronic energies; reactants and products apart; from a machine-learned potential)

Start: C#CCC(=O)O.Oc1ccccc1
1. C=C(CC(=O)O)C1C=CC=CC1=O; activation energy 33.8 ± 0.5 kcal/mol; ΔE = -19.8 ± 0.5 kcal/mol  (addition)
2. O=C(O)C/C=C/Oc1ccccc1; activation energy 51.6 ± 0.5 kcal/mol; ΔE = -29.5 ± 0.5 kcal/mol  (addition)

---

Start: C#COC(C)=O.Oc1ccccc1
1. C=C(OC(C)=O)C1C=CC=CC1=O; activation energy 29.5 ± 0.5 kcal/mol; ΔE = -31.7 ± 0.5 kcal/mol  (addition)
2. CC(=O)OC1=C[C@@]2(O)C=C[C@@H]1C=C2; activation energy 35.3 ± 0.6 kcal/mol; ΔE = -13.3 ± 0.5 kcal/mol  ([4+2] cycloaddition)
3. CC(=O)OC1=C[C@H]2C=C[C@@H]1C=C2O; activation energy 36.4 ± 0.6 kcal/mol; ΔE = -16.1 ± 0.5 kcal/mol  ([4+2] cycloaddition)
4. CC(=O)O[C]CC1C=CC=CC1=O; activation energy 48.7 ± 0.6 kcal/mol; ΔE = +20.9 ± 0.5 kcal/mol  (addition)

---

Start: C#CN(C)C.C=P
1. C[N+]1(C)[C-]=CCP1; activation energy 10.1 ± 0.5 kcal/mol; ΔE = -15.3 ± 0.5 kcal/mol  ([3+2] cycloaddition)
2. C=PC(=C)N(C)C; activation energy 31.4 ± 0.5 kcal/mol; ΔE = -46.0 ± 0.5 kcal/mol  (addition)

---

Start: C#CBr.C=P
1. C=PC(=C)Br; activation energy 23.4 ± 0.4 kcal/mol; ΔE = -51.6 ± 0.4 kcal/mol  (addition)
2. CPC#CBr; activation energy 57.6 ± 0.5 kcal/mol; ΔE = -35.5 ± 0.3 kcal/mol  (addition)

---

Start: C#CC=O.C=P
1. O=C=C=CCP; activation energy 18.4 ± 0.4 kcal/mol; ΔE = -31.3 ± 0.4 kcal/mol  (addition)
2. C1=COCPC=1; activation energy 18.5 ± 0.5 kcal/mol; ΔE = -12.8 ± 0.4 kcal/mol  ([4+2] cycloaddition)
3. C1=CCPOC=1; activation energy 19.9 ± 0.4 kcal/mol; ΔE = -29.9 ± 0.4 kcal/mol  ([4+2] cycloaddition)
4. C#CC1CPO1; activation energy 32.9 ± 0.4 kcal/mol; ΔE = -28.6 ± 0.4 kcal/mol  ([2+2] cycloaddition)

---

Start: C#CC(=C)C.C=P
1. CC1=C=CPCC1; activation energy 10.8 ± 0.5 kcal/mol; ΔE = -29.1 ± 0.5 kcal/mol  ([4+2] cycloaddition)
2. C#CC(=C)CPC; activation energy 13.2 ± 0.5 kcal/mol; ΔE = -28.9 ± 0.5 kcal/mol  (addition)
3. CC1=C=CCPC1; activation energy 14.5 ± 0.5 kcal/mol; ΔE = -30.1 ± 0.5 kcal/mol  ([4+2] cycloaddition)
4. C#CC(=C)CCP; activation energy 17.6 ± 0.5 kcal/mol; ΔE = -24.0 ± 0.5 kcal/mol  (addition)
5. C=P/C=C/C(=C)C; activation energy 26.6 ± 0.5 kcal/mol; ΔE = -45.9 ± 0.5 kcal/mol  (addition)

---

Start: C#CC(=O)O.C=P
1. C#CC(=O)OPC; activation energy 13.3 ± 0.5 kcal/mol; ΔE = -33.5 ± 0.5 kcal/mol  (addition)
2. OC1=C=CPCO1; activation energy 18.5 ± 0.5 kcal/mol; ΔE = +0.2 ± 0.5 kcal/mol  ([4+2] cycloaddition)
3. OC1=C=CCPO1; activation energy 22.6 ± 0.5 kcal/mol; ΔE = -16.5 ± 0.5 kcal/mol  ([4+2] cycloaddition)
4. C=P/C=C/C(=O)O; activation energy 24.1 ± 0.5 kcal/mol; ΔE = -50.1 ± 0.5 kcal/mol  (addition)
5. C#CC(=O)OCP; activation energy 28.6 ± 0.5 kcal/mol; ΔE = -13.9 ± 0.5 kcal/mol  (addition)

---

Start: C#CC(C)C.C=P
1. CPC=C=C(C)C; activation energy 13.8 ± 0.5 kcal/mol; ΔE = -34.0 ± 0.5 kcal/mol  (addition)
2. CC(C)=C=CCP; activation energy 18.4 ± 0.5 kcal/mol; ΔE = -28.2 ± 0.5 kcal/mol  (addition)
3. C=PC(=C)C(C)C; activation energy 30.4 ± 0.5 kcal/mol; ΔE = -41.0 ± 0.5 kcal/mol  (addition)
4. CC(C)C1=[PH]2CC12; activation energy 37.1 ± 0.5 kcal/mol; ΔE = +15.8 ± 0.5 kcal/mol
5. CPC1=CC1(C)C; activation energy 49.1 ± 0.5 kcal/mol; ΔE = -15.3 ± 0.5 kcal/mol
6. CC(C)C1=CCP1; activation energy 49.6 ± 0.5 kcal/mol; ΔE = -43.5 ± 0.5 kcal/mol  ([2+2] cycloaddition)
7. CPC#CC(C)C; activation energy 58.4 ± 0.5 kcal/mol; ΔE = -35.0 ± 0.5 kcal/mol  (addition)

---

Start: C#Cc1ccc(C)cc1.C=P
1. C#C[C@@]12C=C[C@@](C)(C=C1)PC2; activation energy 19.3 ± 0.8 kcal/mol; ΔE = -3.3 ± 0.8 kcal/mol  ([4+2] cycloaddition)

---

Start: C#CP(C)C.C=P
1. C=P/C=C/P(C)C; activation energy 26.3 ± 0.5 kcal/mol; ΔE = -40.5 ± 0.5 kcal/mol  (addition)
2. CP(C)#CC1CP1; activation energy 30.1 ± 0.5 kcal/mol; ΔE = +9.7 ± 0.6 kcal/mol  ([2+1] cycloaddition)
3. C=PC(=C)P(C)C; activation energy 31.2 ± 0.5 kcal/mol; ΔE = -38.0 ± 0.5 kcal/mol  (addition)
4. CP/C=C1\CP1C; activation energy 38.0 ± 2.1 kcal/mol; ΔE = -29.8 ± 0.5 kcal/mol

---

Start: C#CC1CCC1.C=P
1. CPC=C=C1CCC1; activation energy 14.7 ± 0.6 kcal/mol; ΔE = -31.4 ± 0.6 kcal/mol  (addition)
2. C=PC(=C)C1CCC1; activation energy 30.5 ± 0.6 kcal/mol; ΔE = -42.1 ± 0.6 kcal/mol  (addition)
3. C1=CCCCCPC=1; activation energy 45.3 ± 2.1 kcal/mol; ΔE = -47.9 ± 0.6 kcal/mol

---

Start: C#C[Si](C)(C)C.P
1. C=C(P)[Si](C)(C)C; activation energy 45.5 ± 0.5 kcal/mol; ΔE = -30.5 ± 0.5 kcal/mol  (addition)
2. C[Si](C)(C)/C=C/P; activation energy 49.6 ± 0.5 kcal/mol; ΔE = -28.9 ± 0.5 kcal/mol  (addition)
3. C.C#C[Si](C)(C)P; activation energy 72.1 ± 0.5 kcal/mol; ΔE = -6.2 ± 0.5 kcal/mol